Isomers, calculated energies in kJ/mol (gas phase, electronic energies; best shapes found; machine-learned potential)

C[C@H]1CC[C@@]2(C)C=C[C@]1(O)O2  0
C=CC(C)C(=O)CCC(C)=O  33 ± 2
C=C[C@H](C)[C@]1(O)CC=C(C)O1  58 ± 2
C=CC(C)C(=O)C/C=C(/C)O  68 ± 2

CC1=CBNC1C  0
C=C/C(C)=C\BN  48 ± 2
B=NC(C)C(=C)C  128 ± 2
CC1(C)C=[BH-][NH+]=C1  150 ± 2

C[SiH2]/C=N\NC(C)/C(O)=C/O  0
C[SiH2]C/N=N/C(C)/C(O)=C/O  0
C[SiH2]C/[NH+]=N/C(C)/C([O-])=C/O  92 ± 3

CCN=C=C=C(F)CC  0
C/C=N\[C]/C=C(/F)CC  18 ± 3
CCC(F)C#CN1CC1  80 ± 3

C=C(C#N)B(O)N=N  0
N=NB(O)[C@@]12[C@H]3[C@@H]1N32  348 ± 2
N=NB(O)C12[C]N1C2  379 ± 2

O=C=NC(=C=S)/C=C\O  0
O=C=NC(=C=S)/C=C/O  8 ± 3
N#COC(O)C=C=C=S  148 ± 3

CC(C)=C(Cl)CBr  0
C=C(Cl)C(C)(C)Br  3 ± 2
CC/C(Cl)=C(\C)Br  8 ± 2
C=C(C)C(C)(Cl)Br  10 ± 2
C[C@]1(Cl)C[C@]1(C)Br  35 ± 2
CC1(C)CC1(Cl)Br  53 ± 2

CCC(=C=O)C1=NC=CCC1  0
CCC(=C=O)C1=CCCC=N1  16 ± 3
CCC(=C=O)C1CC=CC=N1  42 ± 3
CCC1=C2O[C@H]3C=N[C@@]12CC3  273 ± 3

C=CC([SiH3])C(=O)O[SiH3]  0
O=C1OC[C@H]([SiH3])[C@@H]1[SiH3]  69 ± 2
C=C([SiH3])C([SiH3])C(=O)O  90 ± 2
O=C=CC([SiH3])CO[SiH3]  109 ± 2
O=C[C@H]([SiH3])[C@H]([SiH3])C=O  144 ± 2
OC1=C([SiH3])C([SiH3])CO1  145 ± 2
O=C1[SiH2][C@@H](CO)[C@@H]1[SiH3]  180 ± 2

[O-]C1=N[S+]=CC1O  0
[O-]C1=CC=S(O)#[N+]1  6 ± 2
O=c1ccsn1O  37 ± 2
O=C1CC(=S)N1O  41 ± 2
O=NC(=O)/C=C\S  140 ± 9
O=NC(=O)CC=S  165 ± 9
O/N=C1\OC1C=S  227 ± 2
OC1=C=CSN1O  252 ± 2